Lowest calculated barriers found (electronic energies, gas phase; relative to separate molecules; from a machine-learned potential)

From C=C/C=C\c1ccc(F)cc1.P
- Fc1ccc(C/C=C\CP)cc1: Ea = 1.68 ± 0.09 eV, energy change -0.86 ± 0.04 eV  (addition)